Isomers, calculated energies in kcal/mol (gas phase, no zero-point energy; best shapes found; ±0.6 kcal/mol)

| isomer | energy |
|---|---|
| COCOS(C)(=O)=O | 0.0 |
| CS1(=O)(O)COCO1 | 39.8 |
| C=S(=O)(O)OCOC | 48.3 |
| COC1OS1(C)(=O)O | 63.3 |